Lowest calculated barriers found (electronic energies, gas phase; products apart; closed-shell steps only; ±0.7 kcal/mol)

Start: CC1(C)[C@@H]2C[C@H](CN1O)C2

| product | barrier (kcal/mol) | reaction energy (kcal/mol) | kind |
|---|---|---|---|
| CC1(C)N=C[C@@H]2C[C@H]1C2.O | 94.7 | -27.2 | loss of water |
| CC(C)[C@@H]1C[C@H](CN=O)C1 | 101.4 | 14.5 |  |